Calculated relative energies of isomers, kJ/mol (gas phase, no zero-point energy; best shapes found; ±2 kJ/mol)

C[BH2-]/[O+]=C/Cc1ccco1 < C[BH2-]O/C=C\C1=[O+]CC=C1 < C[BH2-][OH+]/C=C/c1ccco1 < C[BH2-][O+]1C=C[C@H]2OC=C[C@H]21 < C=C=CC(=O)C/C=[O+]/[BH2-]C < C[BH2-]OC/C=C1\C=CC=[O+]1
0, 7, 36, 58, 109, 168

---

O=C1CC(S)C(=O)N1 < O=C1N=C(O)CC1S < O=C1CC(S)C(O)=N1 < CC(S)C(=O)N=C=O < O=C1CC(S)=C(O)N1 < O=C1C[C@H]2S[C@@]2(O)N1 < O=C1NC(O)=CC1S < CC(=O)NC(=O)C=S < NC(=O)C(S)C=C=O < C=C(O)NC(=O)C=S < O=C1N[C@]2(O)C[C@H]1S2
0, 66, 70, 72, 77, 93, 99, 105, 139, 155, 157